Calculated reaction energies (gas phase, electronic energies; reactants and products apart; closed-shell steps only; from a machine-learned potential, ±0.6 kcal/mol)

C=NC(O)C(=C)C(=O)F
1. C#N.C/C(=C/O)C(=O)F; reaction energy -8 kcal/mol
2. C=C(C=O)C(=O)F.C=N; reaction energy 16 kcal/mol
3. C#N.C/C(=C\O)C(=O)F; reaction energy -3 kcal/mol
4. C#CC(=O)F.C/N=C\O; reaction energy 38 kcal/mol
5. O/C(F)=C1/CC=NC1O; reaction energy -2 kcal/mol
6. C=CC(=O)F.C=NC=O; reaction energy 13 kcal/mol

O=CN=C1CCC1
1. O/C=N\C1=CCC1; reaction energy 9 kcal/mol
2. O=C=NC1=CCC1.[H][H]; reaction energy 22 kcal/mol
3. C1=N[C@H]2CC[C@H]2O1; reaction energy -4 kcal/mol
4. O=CNC1=CCC1; reaction energy -4 kcal/mol

NC1=CNC1O.S=C=C=C1CC1
1. N[C@]1(C(=C=S)C2CC2)C=N[C@@H]1O; reaction energy -50 kcal/mol
2. NC1=CNC1OC1(C=C=S)CC1; reaction energy -32 kcal/mol

O=C(Cl)OC1=CC1
1. C=C=COC(=O)Cl; reaction energy -22 kcal/mol
2. C#CCOC(=O)Cl; reaction energy -22 kcal/mol
3. C=C[C]OC(=O)Cl; reaction energy 21 kcal/mol
4. O=C=CCC(=O)Cl; reaction energy -46 kcal/mol
5. O=C1C=C1.O=CCl; reaction energy 8 kcal/mol

CCC(C/C=C/N)NC
1. C/C=C/NC.C=CCN; reaction energy 27 kcal/mol
2. CCC(C/[C-]=C/[NH3+])NC; reaction energy 72 kcal/mol
3. CC[C@H]1C[C@H](CN)N1C; reaction energy 9 kcal/mol
4. C/C=C/N.CC/C=N/C; reaction energy 16 kcal/mol

C[BH2-]/[NH+]=C/C1CC1
1. BNC(C)C1CC1; reaction energy -25 kcal/mol
2. CB/N=C\C1CC1.[H][H]; reaction energy 5 kcal/mol
3. B/N=C\C1CC1.C; reaction energy -1 kcal/mol
4. C[BH-]1[NH2+]C1C1CC1; reaction energy -5 kcal/mol
5. C=C/C=C\[NH2+][BH2-]C; reaction energy -1 kcal/mol
6. B=N/C=C\CC.C; reaction energy -14 kcal/mol

COP(C)(=O)OCCCO
1. C=CCO.COP(C)(=O)O; reaction energy 15 kcal/mol
2. C=P(O)(OC)OCCCO; reaction energy 43 kcal/mol
3. COP1(C)(O)OCCC1O; reaction energy 29 kcal/mol
4. C=[P+]([O-])OC.OCCCO; reaction energy 70 kcal/mol
5. C=[P+]([O-])OCCCO.CO; reaction energy 72 kcal/mol
6. C=O.CCOP(C)(=O)OC; reaction energy 19 kcal/mol
7. C=O.C[PH](=O)OCCCO; reaction energy 47 kcal/mol
8. CO[PH]1(C)OCCC(O)O1; reaction energy 44 kcal/mol

C=NNCSC(=C)N(C)C
1. C=NN=C.CC(=S)N(C)C; reaction energy 1 kcal/mol
2. C=C(S)N(C)C.C=NN=C; reaction energy 20 kcal/mol
3. C#N.C=C(SCN)N(C)C; reaction energy -11 kcal/mol
4. C=C(SC/N=N/C)N(C)C; reaction energy 1 kcal/mol